Lowest calculated barriers found (gas phase, electronic energies; products apart, ions in contact; closed-shell steps only; from a machine-learned potential)

reaction, reaction energy, barrier (kJ/mol)
C=C=C(CF)NC(C)N(C)O -> C=C/C(CF)=N/C(C)N(C)O | -65 ± 3 | 225 ± 3
C=C=C(CF)NC(C)N(C)O -> C=C=C(CF)NC(C)N=C.O | -99 ± 3 | 266 ± 3
CN1C(=N)N1C -> C=NC(=N)NC | -185 ± 2 | 158 ± 9
CN1C(=N)N1C -> C=N/C(N)=N\C | -173 ± 2 | 173 ± 9
CN1C(=N)N1C -> C=NC(=N)N=C.[H][H] | -17 ± 2 | 210 ± 2
CN1C(=N)N1C -> C=[NH+]C(=N)[N-]C | -59 ± 2 | 256 ± 9
CN1C(=N)N1C -> CNC1=NN1C | 18 ± 2 | 260 ± 9
CN1C(=N)N1C -> CNN(C)C#N | -80 ± 2 | 293 ± 2
C[C@@H]1ON(S)CC[C@@H]1Cl -> C[C@H](O)[C@@H](Cl)CCN=S | -35 ± 9 | 187 ± 3
C[C@@H]1ON(S)CC[C@@H]1Cl -> CC1C=CCN(S)O1.Cl | 84 ± 3 | 254 ± 3
C[C@@H]1ON(S)CC[C@@H]1Cl -> C=CC(Cl)CCN(O)S | 80 ± 3 | 303 ± 3
C[C@@H]1ON(S)CC[C@@H]1Cl -> CC1C=CC[NH+](S)O1.[Cl-] | 195 ± 3 | 313 ± 3
C[C@@H]1[C@@H]([C@@H](C)N)NP1S -> CC[C@H](NP=S)[C@@H](C)N | -68 ± 3 | 233 ± 3
C[C@@H]1[C@@H]([C@@H](C)N)NP1S -> C=C[C@H]1NP(S)[C@@H]1C.N | 70 ± 3 | 303 ± 3